Computed reactions and their energies (gas phase, no zero-point energy; products apart; closed-shell steps only; machine-learned potential, ±2 kJ/mol)

Reactions of C=C[C@@]1(CC)N[C@]1(C)S
  C=CC(N)(CC)C(C)=S   reaction energy -41 kJ/mol
  C=C[C-](CC)/[NH+]=C(\C)S   reaction energy 62 kJ/mol  (ring opening)
  C=C[C-](CC)/[NH+]=C(/C)S   reaction energy 71 kJ/mol  (ring opening)


Reactions of C=CCO[C@@H](CC)[C@@H](C)[SiH3]
  C=CCO.CC/C=C(/C)[SiH3]   reaction energy 62 kJ/mol
  C#C.CC[C@H](OC)[C@@H](C)[SiH3]   reaction energy 165 kJ/mol  (loss of acetylene)


Reactions of C/N=C1\CC1(N)[Si](O)(O)Cl
  C=C(N)/C(=N/C)[Si](O)(O)Cl   reaction energy -86 kJ/mol
  C[N-]C1=CC1([NH3+])[Si](O)(O)Cl   reaction energy 169 kJ/mol  ([1,3] hydrogen shift)


Reactions of COC(N)C#CCF
  C=O.NC=C=CCF   reaction energy 42 kJ/mol  (loss of formaldehyde)
  CO.N=CC#CCF   reaction energy 64 kJ/mol  (loss of methanol)
  C=C=C(F)C(N)OC   reaction energy 1 kJ/mol  ([1,3] shift of a group)
  CO.NC=C=C=CF   reaction energy 101 kJ/mol  (loss of methanol)
  C#CCF.COC=N   reaction energy 46 kJ/mol
  C=C=C=C(N)OC.F   reaction energy 31 kJ/mol  (loss of hydrogen fluoride)


Reactions of CCCOC(N)C=O
  CCC=O.N/C=C\O   reaction energy 49 kJ/mol
  CCC=O.N/C=C/O   reaction energy 69 kJ/mol
  CCCO[C@@H]1N[C@@H]1O   reaction energy 75 kJ/mol
  CCCOC=N.[C-]#[O+].[H][H]   reaction energy 86 kJ/mol
  CCCO.NC=C=O   reaction energy 101 kJ/mol
  C[C@@H]1CO[C@H](N)[C@@H]1O   reaction energy -54 kJ/mol


Reactions of OC(CF)(CCCl)OC#CCl
  O=C(CF)CCCl.O=C=CCl   reaction energy -85 kJ/mol
  O/C(=C/CCl)CF.O=C=CCl   reaction energy -37 kJ/mol
  O/C(=C\F)CCCl.O=C=CCl   reaction energy -35 kJ/mol
  O=C(CF)CCCl.OC#CCl   reaction energy 48 kJ/mol
  C=CC(O)(CF)OC#CCl.Cl   reaction energy 86 kJ/mol  (loss of hydrogen chloride)


Reactions of FC(=S)C1=NOCS1
  FC1=C2SCON2S1   reaction energy 180 kJ/mol  (ring closure (ring of 4))
  C=O.FC(=S)N=C=S   reaction energy -65 kJ/mol  (loss of formaldehyde)
  O=NC1(C(F)=S)CS1   reaction energy 98 kJ/mol  ([1,3] shift of a group)
  FC(=S)C(=S)N1CO1   reaction energy 127 kJ/mol  ([1,3] shift of a group)
  FC(=S)C1[N-]OC=[S+]1   reaction energy 160 kJ/mol  (hydrogen shift)
  F/C([S-])=C1/NOC=[S+]1   reaction energy 164 kJ/mol  (hydrogen shift)
  N#CC(F)(S)SC=O   reaction energy -117 kJ/mol


Reactions of CC1=C(C)C(N)CN1
  CC1=CCN=C1C.N   reaction energy 12 kJ/mol  (loss of ammonia)
  C=[NH+][C-](C)/C(C)=C/N   reaction energy 168 kJ/mol  (ring opening)
  CC1=CCNC1(C)N   reaction energy 1 kJ/mol  ([1,3] shift of a group)
  C=C1NCC=C1C.N   reaction energy 47 kJ/mol  (loss of ammonia)
  C[C@@H]1NC[C@H]2N[C@@]12C   reaction energy 81 kJ/mol
  CN/C(C)=C(/C)C=N   reaction energy 58 kJ/mol


Reactions of COC[C@@H]1N[C@@H]1C
  CC/N=C/COC   reaction energy -41 kJ/mol
  C/C=N/CCOC   reaction energy -50 kJ/mol
  C.COCC1C=N1   reaction energy 126 kJ/mol  (loss of methane)


Reactions of COC/C(=C/N)CO
  C=C(C=N)COC.O   reaction energy 37 kJ/mol  (loss of water)
  C=C(CN)CO.C=O   reaction energy 61 kJ/mol  (loss of formaldehyde)
  COCC(C=N)CO   reaction energy -5 kJ/mol
  COCC1(CN)CO1   reaction energy 64 kJ/mol


Reactions of C[C@@H](C#N)[C@@H]1CO1
  C/C(C#N)=C/CO   reaction energy -55 kJ/mol
  CC(=O)C(C)C#N   reaction energy -115 kJ/mol
  CC=C=NCC=O   reaction energy 48 kJ/mol


Reactions of C=CCC(C)(N)C(=O)CN
  C[C@@H]1C[C@](C)(N)/C(=C/N)O1   reaction energy -23 kJ/mol
  C=CC.CC(=N)C(=O)CN   reaction energy 71 kJ/mol  (loss of propene)